Easiest reactions found, calculated (gas phase, no zero-point energy; products apart; closed-shell steps only; machine-learned potential)

reaction, barrier, reaction energy (kJ/mol)
CC1=C=C(C)NOC1>>C=O.CC#CC(C)=N  30 ± 2  -155 ± 2
C=C(OS)C(O)/C(C)=C(\N)O>>C[C@@]1(OS)[C@H](O)[C@@]1(C)C(=N)O  152 ± 3  -9 ± 3
C=C(OS)C(O)/C(C)=C(\N)O>>C=C(OS)C(O)/C(C)=C(\[NH3+])[O-]  162 ± 3  74 ± 3
C=C(OS)C(O)/C(C)=C(\N)O>>C/C(=C\O)C(=N)O.C=COS  235 ± 3  35 ± 3
C=C1CCN=C1O>>C=C1CCNC1=O  173 ± 2  -44 ± 2
C=C1CCN=C1O>>CC1=C(O)N=CC1  328 ± 2  14 ± 2
C=C1CCN=C1O>>C=C=C(O)/N=C\C  458 ± 2  185 ± 2
N#CCC1CN=N1>>C=N/N=C/CC#N  144 ± 2  -42 ± 2
N#CCC1CN=N1>>C=CCC#N.N#N  148 ± 9  -242 ± 2
N#CCC1CN=N1>>C=N/N=C\CC#N  169 ± 2  -38 ± 2
N#CCC1CN=N1>>N#C/C=C\CN=N  259 ± 2  -20 ± 2
N#CCC1CN=N1>>C=C=NN1CC=N1  295 ± 2  209 ± 2
C[C@@H]1N2OC(=S)[C@@]1(C)[C@H]2F>>C/C=[N+]1\OC([S-])=C(C)C1F  151 ± 9  58 ± 3
C[C@@H]1N2OC(=S)[C@@]1(C)[C@H]2F>>C=C[C@@]1(C)C(=S)ON[C@@H]1F  291 ± 3  -45 ± 3
O=C1CON(CO)C1(F)Cl>>C=C([O-])C(F)(Cl)[N+](=O)CO  224 ± 9  204 ± 9
O=C1CON(CO)C1(F)Cl>>C=O.O=C1CONC1(F)Cl  225 ± 3  85 ± 3
O=C1CON(CO)C1(F)Cl>>O[C@@]12CON(CO1)[C@@]2(F)Cl  226 ± 3  7 ± 3
O=C1CON(CO)C1(F)Cl>>O=C(CO)C(F)(Cl)/N=C/O  230 ± 9  -181 ± 3
O=C1CON(CO)C1(F)Cl>>O=C(CO)C(F)(Cl)/N=C\O  236 ± 9  -175 ± 3
O=C1CON(CO)C1(F)Cl>>O/C=N/OC/C(O)=C(\F)Cl  273 ± 3  38 ± 3
O=C1CON(CO)C1(F)Cl>>O/C=N\OC/C(O)=C(\F)Cl  281 ± 3  27 ± 3
O=C1CON(CO)C1(F)Cl>>OCN1OC=C(O)C1(F)Cl  334 ± 3  24 ± 3
O=C1CON(CO)C1(F)Cl>>CON1COC(=O)C1(F)Cl  344 ± 3  -21 ± 3
CC(C)N1CCN(C)CO1>>CC(C)NCCN(C)C=O  241 ± 9  -188 ± 3
CC(C)N1CCN(C)CO1>>CC(C)/N=C/CN(C)CO  279 ± 9  -102 ± 3
CC(C)N1CCN(C)CO1>>C/C=N/C(C)C.CNC=O  479 ± 9  -148 ± 3
CC(C)N1CCN(C)CO1>>C=NCCN(OC)C(C)C  497 ± 3  72 ± 3
B/C=C(\CN=C)N=O>>C#[N+][BH2-]CC(=C)N=O  170 ± 9  -49 ± 9
B/C=C(\CN=C)N=O>>C=NCC1(N=O)BC1  185 ± 9  41 ± 9
B/C=C(\CN=C)N=O>>B[C@@H]1CN=C[C@H]1N=O  226 ± 9  -68 ± 9